Loss of propene: 12 computed examples (electronic energies, gas phase; products apart; closed-shell steps only)

barrier, reaction energy in kcal/mol
C=C(C)[Si](C)(C)C → C=CC.C=[Si](C)C: 90.1 ± 0.5, +53.3 ± 0.5
C=C(C)CN → C=CC.C=N: 81.1 ± 2.0, +24.2 ± 0.4
C=CCOCC(=C)[SiH3] → C=C([SiH3])C=O.C=CC: 43.9 ± 0.6, -1.6 ± 0.6
C=CC/C(C)=C/[Si](C)(C)C → C=CC.CC#C[Si](C)(C)C: 58.7 ± 0.7, +23.7 ± 0.7
C=CCC(O)C(CC)CC → C=CC.CCC(=CO)CC: 62.5 ± 0.4, +19.2 ± 0.4
C=CC[C@](C)(O)[Si@@]1(O)NO1 → C=CC.CC(=O)[Si]1(O)NO1: 89.9 ± 0.7, +15.9 ± 0.7
C=CCC(O)(O)OC → C=CC.COC(=O)O: 44.3 ± 0.3, -6.0 ± 0.3
C/C=C/B(O)O → C=CC.O=BO: 65.2 ± 0.4, +26.4 ± 0.4
C/C=C/CN → C=CC.C=N: 77.9 ± 2.0, +23.0 ± 0.3
C/C=C/SC → C=CC.C=S: 79.1 ± 2.0, +28.8 ± 0.4
C=C(C)B(O)O → C=CC.O=BO: 65.9 ± 0.4, +27.4 ± 0.4
C=CC/C=C/C → C#CC.C=CC: 70.5 ± 0.2, +34.2 ± 0.2